Addition, calculated (gas phase, no zero-point energy; relative to the pair in contact; from a machine-learned potential, ±0.5 kcal/mol)

reaction energy in kcal/mol
- C=C=CCN.C=[NH2+] → C=C(/C=C/N)C[NH3+]: -50.8
- C#CCC=C=C.O=N[O-] → [CH-]=C(CC=C=C)ON=O: 24.4
- C=C=CCF.C=C[O-] → C=CO/C([CH2-])=C/CF: -6.8
- C=C=CC.C[S-] → C/C=[C-]\CSC: 15.7
- C=C=CC#N.[C-]#N → C=[C-]C(C#N)C#N: 7.7
- C=C=CSC.[Cl-] → [CH2-]/C(Cl)=C\SC: 17.7
- C=C=CP(C)C.[Cl-] → [CH2-]/C(Cl)=C/P(C)C: 21.0
- C=C=CC.[NH4+] → C=C([NH3+])CC: -25.5
- C=C=CCl.[CH2-]C#N → [CH2-]/C(=C\Cl)CC#N: -33.1
- C=C=CS.C=[NH2+] → C#CC(S)C[NH3+]: -20.0
- C=C=C.O=N[O-] → C=C([CH2-])ON=O: 14.2
- C=C=CCl.CC#[O+] → C=C=[O+]C(=C)CCl: 11.2